Addition: 10 computed examples (gas phase, no zero-point energy; relative to separate molecules; closed-shell steps only; machine-learned potential, ±3 kJ/mol)

(barrier, reaction energy; kJ/mol)
C=CN(C)C.CS/C=C/C#N → C=C(C(C=C=N)SC)N(C)C: 297, 21
C=COC.N#C/C=C\Cl → COC(C)N=C=C=CCl: 185, 64
C=P.CN(C)/C=C/C#N → C=PC(=N)/C=C/N(C)C: 160, -33
C#CCP.COC(=O)S → COC(=S)O/C=C/CP: 145, -84
N#C/C=C/C(F)(F)F.O=CO → N#CCC(OC=O)C(F)(F)F: 150, -61
CC(=O)O.N#C/C=C/[SiH3] → CC(=O)OC(=N)/C=C/[SiH3]: 93, -9
CBC.N#C/C=C\CN → CB(C)N=C=CCCN: 132, -136
Br.CC(=O)C/C=C\C#N → CC(=O)C/C=C\C(=N)Br: 111, -17
C[Si](C)(C)/C=C\C#N.[SiH4] → C[Si](C)(C)CC([SiH3])C#N: 201, -120
CO.N#C/C=C\C#N → COC(C#N)C=C=N: 238, 41